Substituent effects on [R]C=CN(C)C with hydroxide (hydrogen transfer between molecules), calculated (electronic energies, gas phase; relative to the pair in contact; products in contact; lowest routes found)

R = 4-nitrophenyl: CN(C)/C=C/c1ccc([N+](=O)[O-])cc1.[OH-] → CN(C)C=C=C1C=CC(=[N+]([O-])[O-])C=C1.O

barrier, reaction energy (kcal/mol)
R = oxiranyl, 11.8 ± 0.6, +8.9 ± 0.6
R = cyanomethyl, 11.5 ± 0.6, +8.4 ± 0.6
R = H, 14.3 ± 0.4, +13.2 ± 0.4
R = ethynyl, 3.2 ± 0.6, -1.5 ± 0.6
R = trifluoromethyl, 5.3 ± 0.7, +0.4 ± 0.7
R = chloro, 2.1 ± 0.5, -2.8 ± 0.5
R = propynyl, 6.8 ± 0.6, +2.7 ± 0.6
R = 4-nitrophenyl, 12.7 ± 1.1, +4.8 ± 1.1
R = methoxycarbonyl, 14.1 ± 0.7, +9.2 ± 0.7
R = chloromethyl, 11.7 ± 0.6, +8.8 ± 0.6